Isomers by computed energy, kJ/mol (gas phase, electronic energies; best shapes found; machine-learned potential)

CC(C)(F)C1(Cl)CS1  0
CC(C)(F)C(=S)CCl  1 ± 2
CC(C)(F)/C(S)=C\Cl  19 ± 2

---

C=CC(=O)C(N)F  0
C=CC(O)(F)C=N  24 ± 2
C[C@H]1N=C[C@]1(O)F  64 ± 2

---

C=CC(C(N)=O)N(C)C=S  0
C=C[C@H]1[C@H](N)OC(=S)N1C  7 ± 3
CN1C(=S)O[C@H]2NCC[C@@H]21  56 ± 3
C=CC(C=N)N(C)C(=O)S  60 ± 3
C=CC(C=N)N(C)C(O)=S  62 ± 3
C/C=C/N(C)C(=S)OC=N  63 ± 3
C=C=CC(N)O/C(S)=N/C  176 ± 3

---

N=C1CC[C@H](F)C[C@H]1N=O  0
C[C@]1(F)CCC(=N)[C@@H]1N=O  4 ± 3
C[C@]1(F)CC=C(N)[C@@H]1N=O  8 ± 3
C=C(F)CCC(=N)/C=N\O  17 ± 3
C=C(F)CC/C(N)=C/N=O  42 ± 3

---

N#CC#CCC(=O)S  0
N#CC#CCC(O)=S  11 ± 2
N#CC1=C=CC(O)S1  188 ± 9

---

N=CC(N)(O)/C(F)=C\N  0
N/C=C(/F)[C@]1(N)O[C@@H]1N  43 ± 3
N=C[C@]1(F)[C@H](N)[C@@]1(N)O  56 ± 3